Computed reactions, easiest found (gas phase, electronic energies; products apart; ±3 kJ/mol)

reaction, reaction energy, barrier (kJ/mol)
C/C=C(C)/C(CC)=C(/C)N>>CCC1=C(C)[C@H](C)[C@]1(C)N,22,182
C/C=C(C)/C(CC)=C(/C)N>>C.CC=C=C(CC)C(C)=N,109,338